Calculated barriers (gas phase, no zero-point energy; closed-shell steps only; machine-learned potential)

reaction, barrier (eV)
CO/C=C(\C)C(O)F>>CO/C=C(\C)C=O.F,1.52 ± 0.02
CO/C=C(\C)C(O)F>>COC(F)/C(C)=C/O,2.19 ± 0.02
CO/C=C(\C)C(O)F>>C/C=C\OC.O=CF,2.95 ± 0.03
CO/C=C(\C)C(O)F>>COC(O)/C(C)=C/F,3.04 ± 0.02
CO/C=C(\C)C(O)F>>COC[C@@]1(C)O[C@@H]1F,3.12 ± 0.03
CCC(C)CN(C)CC>>C=C.CCC(C)CNC,3.00 ± 0.03
CCC(C)CN(C)CC>>C=CCC.CCN(C)C,4.92 ± 0.03
C[C@@H](N)O[C@H](S)CO>>CC(N)O.OCC=S,1.64 ± 0.02
C[C@@H](N)O[C@H](S)CO>>C=CN.OCC(O)S,2.41 ± 0.02
C[C@@H](N)O[C@H](S)CO>>C=C(S)OC(C)N.O,3.48 ± 0.02
C[C@@H](N)O[C@H](S)CO>>CC(N)O.O/C=C/S,3.53 ± 0.03
C/[S+]=C(/CF)OC(C)(C)C>>CSC(C)(CF)[O+]=C(C)C,2.85 ± 0.03
C/[S+]=C(/CF)OC(C)(C)C>>CSCC1=[O+]C(C)(C)C1.F,3.24 ± 0.03
C/[S+]=C(/CF)OC(C)(C)C>>C/[S+]=C(/CF)[O+](C)[C-](C)C,4.95 ± 0.09
CC1O/C1=N\OC(=O)Cl>>CC1C(=O)N1OC(=O)Cl,1.10 ± 0.09
CC1O/C1=N\OC(=O)Cl>>CC=O.[C-]#[N+]OC(=O)Cl,1.99 ± 0.03
O=N[C@@]12N=N[C@@H]1C2=O>>O=C1ON=C2N=NC12,0.10 ± 0.02
O=N[C@@]12N=N[C@@H]1C2=O>>O=NC1=NN=CC1=O,0.33 ± 0.10
O=N[C@@]12N=N[C@@H]1C2=O>>O=NC12C=NN1C2=O,0.79 ± 0.03